Calculated relative energies of isomers, kcal/mol (gas phase, electronic energies; best shapes found; ±0.6 kcal/mol)

C/C(N)=C1/CN/C1=N/O < C[C@]1(N)ON=C2NC[C@H]21 < C=C(C(C)=N)C(N)N=O < C/C(N)=C1/CN/C1=[NH+]/[O-] < C/C(N)=C1/CNC1N=O < C/C([NH-])=C1/C[NH2+]C1N=O
0, 5, 8, 13, 22, 63

---

CNOC#CC1=CC([SiH3])(S)C1 ≈ CNOC=C=C1C[C@]2(S)[SiH2][C@H]12 < CNOC1=C=C2CC([SiH3])(C2)S1
0, 0, 6

---

COC(=O)/C=C/c1ccccc1 < O=C1OCC1Cc1ccccc1 < O=C=C(CO)Cc1ccccc1 < OC1=C(Cc2ccccc2)CO1 < C=C1C=CC=CC1OC1=CCO1
0, 3, 21, 34, 77

---

CC1(C)[C@@H](F)C[C@H]1O ≈ C=C(C)C(O)CCF < CC1(C)OC1CCF
0, 0, 7

---

O=C1CCO1 < O=C=CCO < OC1=CCO1
0, 16, 33

---

C=C/C([NH+]=P)=C(/C)[O-] < C=C=C(NP)C(C)=O < C#C/C(NP)=C(/C)O < C=C1/C(=N\P)C1(C)O
0, 5, 17, 37